Easiest calculated reactions found for CF, by partner (gas phase, electronic energies; reactants and products apart; closed-shell steps only; machine-learned potential)

| partner | products | barrier (kcal/mol) | reaction energy (kcal/mol) |
|---|---|---|---|
| dimethylamine | CN(C)C.F | 58.4 ± 0.4 | -9.9 ± 0.3 |
| 1-methoxybutadiene | COC/C=C\CCF | 64.0 ± 2.1 | -18.2 ± 0.6 |
| cyclopentadiene | FCC1C=CCC1 | 57.5 ± 0.5 | -21.8 ± 0.5 |
| ammonia | CN.F | 68.0 ± 0.3 | -2.9 ± 0.2 |
| nitric acid | CO[N+](=O)[O-].F | 62.9 ± 0.5 | -5.2 ± 0.4 |
| performic acid | COC(F)OO | 71.5 ± 0.4 | -1.9 ± 0.4 |